Calculated reaction energies (gas phase, electronic energies; reactants and products apart; closed-shell steps only; ±2 kJ/mol)

From C=CO.CP(C)C=O
  CP(C)C(O)CC=O   ΔE = -107 kJ/mol  (addition)
  CP(C)COCC=O   ΔE = -41 kJ/mol  (addition)
  CP(C)[CH-][OH+]CC=O   ΔE = 264 kJ/mol  (addition)

From CCSPC(ON)C(C)=O
  CCSP/C(ON)=C(\C)O   ΔE = 14 kJ/mol
  CCSP/C=C(\C)O.N=O   ΔE = 135 kJ/mol
  CCSP1O[C@@H](C)[C@@H]1ON   ΔE = -18 kJ/mol
  C=C(O)C(ON)PSCC   ΔE = 50 kJ/mol  ([1,3] hydrogen shift)

From BO.Clc1ccco1
  OBC1CC=C(Cl)O1   ΔE = -61 kJ/mol  (addition)
  OBC1C=C(Cl)OC1   ΔE = -66 kJ/mol  (addition)
  OBC1(Cl)CC=CO1   ΔE = -93 kJ/mol  (addition)
  OB[C@@H]1C=C[C@@H](Cl)O1   ΔE = -88 kJ/mol  (addition)
  OBC1(Cl)C=CCO1   ΔE = -91 kJ/mol  (addition)
  OBc1coc(Cl)c1.[H][H]   ΔE = -20 kJ/mol
  OBc1ccoc1Cl.[H][H]   ΔE = -22 kJ/mol
  BOC1C=C(Cl)OC1   ΔE = 6 kJ/mol  (addition)

From C=CN(C)C.CC(C)C=O
  CC(C)=COC(C)N(C)C   ΔE = -41 kJ/mol  (addition)
  CC(C)=COCCN(C)C   ΔE = -6 kJ/mol  (addition)
  CC(C)CO.[CH]N(C)C=C   ΔE = 187 kJ/mol
  CC(C)C(O)/C=C\N(C)C   ΔE = -51 kJ/mol  (addition)